Computed activation energies (gas phase, no zero-point energy; relative to separate molecules; closed-shell steps only; machine-learned potential)

reaction, barrier (kcal/mol)
C=CC(=O)CN.OC1(O)OO1 >> C=CC(=O)CN.O=C(O)OO  4.2 ± 0.8
C=CC(=O)CN.OC1(O)OO1 >> C=CC(O)(CN)OC1(O)OO1  31.8 ± 0.8
C=CC(=O)CN.OC1(O)OO1 >> NCC(=O)C1COC(O)(O)O1  32.5 ± 2.1
O=C(F)/C(Cl)=C/F >> FC1=C(Cl)C(F)O1  54.1 ± 0.5
O=C(F)/C(Cl)=C/F >> O=C1[C@H](F)[C@]1(F)Cl  84.7 ± 0.5
O=C(F)/C(Cl)=C/F >> O=C(Cl)/C(F)=C\F  88.2 ± 0.5
CN(O)C(C)(C)C#N >> CC(C)=C=N.CN=O  55.7 ± 0.6
CN(O)C(C)(C)C#N >> C=NO.CC(C)=C=N  61.3 ± 0.6
CN(O)C(C)(C)C#N >> C=NC(C)(C)C#N.O  62.5 ± 0.6
CN(O)C(C)(C)C#N >> CN(C#N)C(C)(C)O  82.9 ± 0.6
CN(O)C(C)(C)C#N >> CN(C)C(C)(O)C#N  88.1 ± 0.6
COC1(C(C)C)CON1 >> C=O.COC(=N)C(C)C  42.1 ± 2.1
COC1(C(C)C)CON1 >> CNOCC(=O)C(C)C  67.4 ± 0.6
COC1(C(C)C)CON1 >> CC(C)C1=CON1.CO  67.8 ± 0.7